Loss of formic acid: 8 computed examples (electronic energies, gas phase; products apart; closed-shell steps only; from a machine-learned potential, ±0.5 kcal/mol)

(barrier, reaction energy; kcal/mol)
CC(=C=O)OC(O)O | CC(=O)C=O.O=CO | 33.3 | -18.8
OCOC(O)C(=S)Cl | O/C=C(/S)Cl.O=CO | 39.2 | -1.1
CC(=C=O)OC(O)O | CC(O)=C=O.O=CO | 42.5 | +1.7
OCOC1(Cl)CC=C1F | FC1=C(Cl)CC1.O=CO | 50.6 | -9.6
O=C(O)C1C=CCC1 | C1=CCC=C1.O=CO | 64.4 | +24.9
OCBCC(O)O | CBCO.O=CO | 64.8 | -1.2
O=CC(S)(Cl)CO | C=C(S)Cl.O=CO | 66.7 | +5.7
O=C(O)CC1=CCCC1 | C=C1C=CCC1.O=CO | 91.5 | +26.0